Easiest reactions found, calculated (electronic energies, gas phase; products apart; from a machine-learned potential, ±0.6 kcal/mol)

product, reaction energy, barrier (kcal/mol)

From CN(OCN)C(=O)C#N
C=N.CN(O)C(=O)C#N	+19.3	36.4
CN1OCNC1(O)C#N	+6.8	48.6
C/N=C(/O)C#N.NC=O	-31.5	49.9
C=NC(=O)C#N.NCO	-6.0	65.0
CN(C(=O)C#N)C(N)O	-42.2	67.8
C=NOCN.N=C=C=O	+64.7	73.5


From CC[C@H]1CN[C@@H]2N[C@H]2C1
CCC1C[CH-][NH+]=CNC1	-17.8	21.8  (ring opening)
CCC1CCN=CNC1	-55.8	50.4


From CC[C@]1(Br)C=C[C@H](N)O1
Br.CCc1ccc(N)o1	+7.0	21.8  (loss of hydrogen bromide)
Br.C/C=C1\C=CC(N)O1	+18.5	29.4  (loss of hydrogen bromide)
CCC(=O)C(Br)/C=C\N	+2.0	37.7
CCC(O)(Br)/C=C\C=N	+14.6	61.7